Calculated reactions and barriers (gas phase, no zero-point energy; relative to separate molecules; ±4 kJ/mol)

CCP/[CH:1]=C/[NH2:2].F[C@@H]1O[C@H]1[C:4]#[N:3] → CCP[C@H:1](C=[NH:2])/[N:3]=[CH:4]/[C@@H]1O[C@H]1F (addition): broken N2-H5; formed C1-N3, H5-C4; Ea = 209 kJ/mol, ΔE = -11 kJ/mol